Calculated reaction energies (electronic energies, gas phase; products apart; closed-shell steps only; ±0.6 kcal/mol)

**C/C(Br)=C/ON=C=C=N**
→ C/C(Br)=C/O/N=C/C#N: ΔE -42.3 kcal/mol

**N#CC1(Cl)C=C(O)NC1**
→ N#CC1=CC(O)(Cl)NC1: ΔE -3.6 kcal/mol  ([1,3] shift of a group)
→ Cl.N#CC1=CC(=O)NC1: ΔE -12.1 kcal/mol  (loss of hydrogen chloride)
→ N#CC1(Cl)C=C([O-])[NH2+]C1: ΔE 12.3 kcal/mol  ([1,3] hydrogen shift)
→ N#CC1(Cl)CNC(=O)C1: ΔE -21.4 kcal/mol  ([1,3] hydrogen shift)
→ O=C1C=C(Cl)CN1.[C-]#[NH+]: ΔE 14.6 kcal/mol

**C#C[C@H]1C=C[C@H](C(C)(C)C)C=C1**
→ C#CC1C=CC=CC1.C=C(C)C: ΔE 21.8 kcal/mol
→ C#CC1=CCC(C(C)(C)C)C=C1: ΔE -4.1 kcal/mol  ([1,3] hydrogen shift)

**CN(C)C1C=CCC=C1**
→ CNC.c1ccccc1: ΔE -15.7 kcal/mol  (loss of dimethylamine)
→ CN(C)c1ccccc1.[H][H]: ΔE -2.9 kcal/mol  (loss of hydrogen)
→ C1=CCCC=C1.C=NC: ΔE 14.6 kcal/mol
→ CN(C)[C@@H]1[C@@H]2C=CC[C@@H]21: ΔE 10.5 kcal/mol
→ CN(C)C1=C[C@@H]2C[C@@H]2C1: ΔE 5.0 kcal/mol
→ C[NH+](C)C1[C-]=CCC=C1: ΔE 64.6 kcal/mol  ([1,3] hydrogen shift)
→ CN1C[C@@H]2CCC=C[C@@H]21: ΔE 1.6 kcal/mol